Calculated reactions, lowest barriers found (gas phase, no zero-point energy; relative to separate molecules; products apart, ions in contact; closed-shell steps only; from a machine-learned potential)

From CN(CN)NO.COC1=CC#[PH]1

| product | barrier (kcal/mol) | reaction energy (kcal/mol) |
|---|---|---|
| CN([NH-])CN.COC1=CC(O)=[PH+]1 | 19.5 ± 0.8 | -42.5 ± 2.2 |


From C/C=C(\C)N1NN1C.O=C(Br)CF

| product | barrier (kcal/mol) | reaction energy (kcal/mol) |
|---|---|---|
| C/C=C(\C)N1N(C)N1C(=O)Br.CF | 77.3 ± 0.9 | 3.5 ± 0.9 |


From NS[C@]1(F)NO[C@H](O)[C@@H]1O

| product | barrier (kcal/mol) | reaction energy (kcal/mol) |
|---|---|---|
| NS[C@](F)(NO)[C@@H](O)C=O | 44.3 ± 0.7 | 9.2 ± 0.7 |
| NSN[C@]1(F)O[C@H](O)[C@@H]1O | 50.7 ± 0.8 | -27.1 ± 0.7 |


From CC#CC(N)(S)/C=C(\N)F

| product | barrier (kcal/mol) | reaction energy (kcal/mol) |
|---|---|---|
| CC#C/C(N)=C\C(=N)F.S | 17.1 ± 0.7 | 2.4 ± 0.7 |
| CC#CC([NH3+])([S-])CC(=N)F | 36.2 ± 0.7 | 6.1 ± 0.7 |
| C#CC.N=C(F)/C=C(/N)S | 48.8 ± 0.7 | 9.9 ± 0.7 |
| C/C=C1/SC1(N)/C=C(\N)F | 57.9 ± 0.7 | -14.6 ± 0.7 |
| CC#CC(N)(S)C=C=N.F | 63.5 ± 0.7 | 22.4 ± 0.7 |


From C/C(=C/N(C)N)CO

| product | barrier (kcal/mol) | reaction energy (kcal/mol) |
|---|---|---|
| C=C(C)[CH-][N+](C)=N.O | 39.4 ± 0.6 | 17.2 ± 0.6 |
| [CH2-]/[N+](N)=C\C(C)CO | 53.0 ± 0.6 | 29.0 ± 0.6 |
| C=N/C=C(/C)CO.N | 77.3 ± 0.6 | -12.1 ± 0.6 |


From NC(=S)[C@]1(Br)C=NC[C@H]1O

| product | barrier (kcal/mol) | reaction energy (kcal/mol) |
|---|---|---|
| Br.NC(=S)C1=CN=CC1O | 36.0 ± 0.7 | 17.1 ± 0.7 |
| N=C(S)[C@]1(Br)C=NC[C@H]1O | 40.7 ± 0.7 | 13.9 ± 0.7 |
| O[C@@H]1CN[C@H]2NC(=S)[C@]21Br | 55.7 ± 0.8 | 11.5 ± 0.7 |
| N/C(S)=C(Br)/C=N\CC=O | 58.9 ± 0.7 | 26.3 ± 0.7 |
| NC(=S)C1(Br)C=CN=C1.O | 75.1 ± 0.7 | 15.6 ± 0.7 |


From CC(=O)[SiH2]N.O=C1NON1Br

| product | barrier (kcal/mol) | reaction energy (kcal/mol) |
|---|---|---|
| CC(=O)[SiH2]NC1(O)NON1Br | 30.6 ± 0.8 | -9.4 ± 0.8 |
| C=C(OC1(O)NON1Br)[SiH2]N | 38.0 ± 0.8 | 3.5 ± 0.8 |


From C[SiH2]C(=O)Br.N=C=N/C=N/N

| product | barrier (kcal/mol) | reaction energy (kcal/mol) |
|---|---|---|
| C[SiH](C(=O)Br)N(N)/C=N\C=N | 13.0 ± 0.8 | -39.8 ± 0.8 |
| C[SiH](C(=O)Br)N(C=N)/C=N/N | 21.6 ± 0.8 | -48.6 ± 0.8 |
| N=C(C[SiH2]C(=O)Br)/N=C\NN | 47.8 ± 0.8 | -21.7 ± 0.8 |